Lowest calculated barriers found (gas phase, no zero-point energy; reactants and products apart; closed-shell steps only; machine-learned potential, ±4 kJ/mol)

C/C=C1\C[C@@]1(Br)[C@H](C)N

| product | reaction energy (kJ/mol) | barrier (kJ/mol) | kind |
|---|---|---|---|
| C=CN.CCC1=C(Br)C1 | 165 | 308 |  |

BrC1=CONC1.N=C=C=C1CO1

| product | reaction energy (kJ/mol) | barrier (kJ/mol) | kind |
|---|---|---|---|
| N=C=C1C(=O)C[C@@]2(Br)CNO[C@@H]12 | -399 | 69 |  |
| N#C/C(=C1/CO1)C1(Br)CNOC1 | -248 | 89 | addition |